Ring closure (ring of 6): 12 computed examples (electronic energies, gas phase; closed-shell steps only)

(reaction energy; kcal/mol)
N#C/C=C\c1ccc(F)cc1 | FC1=CC2N=C=CC=C2C=C1 | 74 ± 1
N#C/C=C\c1ccco1 | C1=CC=C2OC=CC2N=1 | 69 ± 1
C=C(C#C/C(O)=N/C)C1=NC1 | CN1CC(C2=NC2)=C=C=C1O | 30 ± 1
C=C=C=C([SiH2]C)/C(P)=C/C | C[SiH2]C1=C(P)C(C)CC#C1 | 19 ± 1
CC#C/C=C\C#N | CC1=C=CC=C=N1 | 37 ± 1
N#C/C=C\c1ccc(Cl)cc1 | ClC1=CC2N=C=CC=C2C=C1 | 74 ± 1
C=N/C=C\C(=C)OC(C)C | CC(C)OC1=CC=NCC1 | -26 ± 1
C#C/C=C\C#N | C1=CC=C=NC=1 | 36 ± 2
C=C(O)/C=C(/F)C(=C)S | OC1=CC(F)=C(S)CC1 | -26 ± 1
CC#CN(C)C(C)C(C)=C=O | CC1=C=[N+](C)C(C)C(C)=C1[O-] | 9 ± 1
N#C/C=C\c1cccs1 | C1=CC=C2SC=CC2N=1 | 67 ± 1
C/C([O-])=C/C(=O)Cc1ccccc1 | CC(=O)[C@@H]1C(=O)CC2=C[C@H]1C=C[CH-]2 | 78 ± 1